Easiest reactions found, calculated (gas phase, no zero-point energy; relative to separate molecules; products apart, ions in contact; closed-shell steps only; machine-learned potential)

reaction, reaction energy, barrier (kcal/mol)
FN1CC(Cl)(SCl)O1 -> O=NC[C-](Cl)[S+](F)Cl | -5.0 ± 0.6 | 24.6 ± 0.6
FN1CC(Cl)(SCl)O1 -> ClSC1(Cl)C=NO1.F | -28.6 ± 0.6 | 41.1 ± 0.6
FN1CC(Cl)(SCl)O1 -> C=C(Cl)SCl.O=NF | -14.8 ± 0.6 | 44.9 ± 2.1
C=C1C[C@H](C)[C@@]1(C)CC -> C=CC(C)(CC)C(=C)C | -0.7 ± 0.4 | 60.7 ± 2.0
CC1(O)CC[N+]23C=C2[C-]13 -> C#CC1=NCCC1(C)O | -90.7 ± 0.7 | 14.0 ± 0.6
C=C1C(=C=O)C1(C)O -> C=C(C=C=O)C(C)=O | -42.9 ± 0.3 | 16.0 ± 0.4
C=C1C(=C=O)C1(C)O -> CC(=O)C(C)=C=C=O | -25.7 ± 0.3 | 24.1 ± 0.3
C=C1C(=C=O)C1(C)O -> C=C(C#CO)C(C)=O | -7.9 ± 0.3 | 32.1 ± 0.3
C=C1C(=C=O)C1(C)O -> C=C(O)C(=C)C#CO | 2.5 ± 0.3 | 38.8 ± 0.3
C=C1C(=C=O)C1(C)O -> C#CC(C)(O)C#CO | 27.0 ± 0.3 | 58.5 ± 0.3
C=C1C(=C=O)C1(C)O -> CC1(O)C2=C1C(=O)C2 | 41.8 ± 0.3 | 64.5 ± 0.4
CC/C(S)=C\N.CN1NC=C1N=O -> CCC(=S)C=[NH2+].CN1NC/C1=N/[O-] | 0.8 ± 2.2 | 18.5 ± 2.2
CC/C(S)=C\N.CN1NC=C1N=O -> CC[C@H](S)[C@H](N)N1C=C(N=O)N1C | -19.7 ± 0.9 | 30.4 ± 0.9
CC=C=C(C)/C(C)=C(/C)O -> C/C=C/C(C)=C(/C)C(C)=O | -20.8 ± 0.4 | 17.2 ± 0.4
CC=C=C(C)/C(C)=C(/C)O -> C/C=C1/C(C)=C(C)C1(C)O | -8.4 ± 0.5 | 41.5 ± 0.4
CC=C=C(C)/C(C)=C(/C)O -> CCC1=C(C)C1(C)C(C)=O | 2.4 ± 0.4 | 43.5 ± 0.4
CC=C=C(C)/C(C)=C(/C)O -> CCc1oc(C)c(C)c1C | -39.7 ± 0.5 | 45.4 ± 0.5
CC=C=C(C)/C(C)=C(/C)O -> C/C=C1\[C@H](C)[C@@]1(C)C(C)=O | -5.2 ± 0.4 | 51.7 ± 0.4
CC=C=C(C)/C(C)=C(/C)O -> C=C(O)C1(C)C(C)=C1CC | 15.2 ± 0.4 | 61.0 ± 0.4
CC=C=C(C)/C(C)=C(/C)O -> C.CC=C=C=C(C)C(C)=O | 14.7 ± 0.4 | 72.5 ± 0.5
CC=C=C(C)/C(C)=C(/C)O -> C=C/C=C(C)\C(C)=C(\C)O | -14.1 ± 0.4 | 76.3 ± 0.4
CNCOSN -> C=NC.NSO | 15.3 ± 0.4 | 43.6 ± 0.5
CNCOSN -> CNCO.N=S | 33.1 ± 2.0 | 58.6 ± 0.4
CNOC#C/C(C)=C\OC -> C=N.CO/C=C(/C)C=C=O | -51.6 ± 0.7 | 12.7 ± 0.8